Calculated reaction path (gas phase, no zero-point energy; ±2 kJ/mol)

CC/C(C#N)=C(/C)S → C.C=C(C#N)C(C)=S (loss of methane)

Reactant (Å):
C 1.08 -0.01 2.02
C 0.56 -0.99 0.96
C -0.40 -0.34 0.00
C -1.78 -0.41 0.37
N -2.89 -0.50 0.71
C -0.07 0.33 -1.12
C -1.07 0.96 -2.05
S 1.57 0.57 -1.70
H 1.58 0.84 1.55
H 0.25 0.38 2.61
H 1.78 -0.50 2.69
H 1.39 -1.42 0.41
H 0.05 -1.82 1.45
H -2.09 0.74 -1.73
H -0.93 2.04 -2.07
H -0.93 0.59 -3.06
H 2.23 0.06 -0.65

Transition state (Å), 272 kJ/mol above it:
C 1.65 0.39 1.53
C 0.55 -1.19 0.69
C -0.52 -0.62 -0.03
C -1.84 -0.72 0.51
N -2.91 -0.82 0.95
C -0.27 0.20 -1.13
C -1.37 0.88 -1.89
S 1.35 0.56 -1.46
H 2.74 0.54 1.50
H 1.11 1.33 1.64
H 1.45 -0.22 2.40
H 1.39 -1.57 0.13
H 0.30 -1.73 1.60
H -2.34 0.49 -1.61
H -1.34 1.95 -1.70
H -1.22 0.74 -2.96
H 1.61 0.34 0.22

Product (Å), at 83 kJ/mol:
C 2.22 1.06 1.85
C 0.21 -1.59 0.51
C -0.67 -0.79 -0.12
C -1.98 -0.62 0.46
N -3.03 -0.46 0.90
C -0.38 -0.08 -1.39
C -1.57 0.54 -2.07
S 1.12 0.02 -2.00
H 3.26 1.25 2.09
H 1.63 1.94 2.06
H 1.86 0.23 2.46
H 1.19 -1.74 0.08
H -0.05 -2.09 1.43
H -2.33 -0.22 -2.25
H -2.02 1.29 -1.42
H -1.27 1.00 -3.00
H 2.13 0.80 0.80

Bond lengths, start to saddle to product (Å; atoms in order): C1–C2 1.53, 2.10, 3.59; S8–H17 1.33, 1.71, 3.07; C1–H17 2.91, 1.31, 1.09